[R]CC(O)[Si](C)(C)C (loss of water): calculated barriers for 24 substituents R (gas phase, no zero-point energy; products apart; closed-shell steps only; lowest routes found; ±0.7 kcal/mol)

R = methylthio: CSCC(O)[Si](C)(C)C → CS/C=C/[Si](C)(C)C.O

| R | barrier relative to R = H (kcal/mol) | reaction energy (kcal/mol) |
|---|---|---|
| nitro | -6.8 | 10.0 |
| carbamoyl | -5.9 | 10.9 |
| silyl | -5.2 | 7.4 |
| dimethylphosphino | -2.2 | 8.6 |
| ethynyl | -1.9 | 8.3 |
| difluoromethyl | -1.6 | 10.9 |
| vinyl | -1.3 | 4.5 |
| 2-thienyl | -0.4 | 6.3 |
| H | 0.0 | 9.6 |
| methylthio | 0.0 | 6.8 |
| allyl | 0.3 | 7.8 |
| chloromethyl | 0.4 | 8.7 |
| methyl | 0.4 | 6.5 |
| methylsulfonyl | 0.9 | 12.2 |
| mercapto | 1.1 | 7.8 |
| oxiranyl | 1.3 | 8.1 |
| hydroxymethyl | 1.7 | 9.3 |
| aminomethyl | 2.3 | 10.3 |
| 2-furyl | 2.3 | 6.3 |
| propargyl | 3.5 | 9.2 |
| amino | 3.6 | 2.9 |
| 2-oxopropyl | 4.2 | 9.1 |
| trifluoromethoxy | 4.2 | 7.9 |
| chloro | 6.0 | 9.3 |
(R = H: 65.0 kcal/mol)